Isomers, calculated energies in kcal/mol (electronic energies, gas phase; best shapes found; ±0.6 kcal/mol)

| isomer | energy |
|---|---|
| Cn1ccc(N)c1C=O | 0.0 |
| CN1C=C[C@H]2N[C@]21C=O | 41.6 |
| CN1C=CC(N)C1=C=O | 42.1 |
| CN1C=CC2NC(O)=C21 | 65.7 |
| CN(C#CO)/C=C\C=N | 80.9 |

| isomer | energy |
|---|---|
| COC(Br)C(C)=O | 0.0 |
| COC(C)(Br)C=O | 3.6 |
| C[C@]1([C@@H](O)Br)CO1 | 13.2 |
| CO[C@]1(C)O[C@H]1Br | 21.6 |

| isomer | energy |
|---|---|
| C=C1COPC(NN)C1 | 0.0 |
| C[C@]1(C=O)C[C@@H](NN)P1 | 9.9 |
| C=C(C=O)CC(P)NN | 16.1 |

| isomer | energy |
|---|---|
| C[C@@H]1C[C@H](C=O)CCO1 | 0.0 |
| C[C@@H]1CCO[C@H](C=O)C1 | 1.9 |
| OC[C@H]1C[C@H]2C[C@@H]1CO2 | 5.3 |
| C1C[C@H]2COC[C@H](C2)O1 | 5.9 |
| OCCC1CC=COC1 | 12.2 |
| C=C[C@H]1COC[C@@H](O)C1 | 14.4 |
| OCCC1C=CCOC1 | 17.4 |

| isomer | energy |
|---|---|
| N=C(CO)C(Br)OCO | 0.0 |
| C/C(=N/O)C(Br)OCO | 23.9 |
| ON[C@H]1COCO[C@H]1Br | 29.2 |
| C=C(NO)C(Br)OCO | 39.9 |

| isomer | energy |
|---|---|
| CC/C=C/CN=C=O | 0.0 |
| CC/C=C\CN=C=O | 1.3 |
| N#COC1CCCC1 | 6.8 |
| C=CC(CC)OC#N | 23.2 |